Loss of hydrogen fluoride, calculated (gas phase, no zero-point energy; closed-shell steps only; ±0.6 kcal/mol)

(barrier; kcal/mol)
C#CC(C)(F)CCC | C#C/C(C)=C/CC.F | 60
C[C@H]1CO[C@@]1(F)CF | CC1CO/C1=C/F.F | 59
CCC(=O)CC(C)F | C/C=C\C(=O)CC.F | 58
CCC(=O)CC(C)F | C=CCC(=O)CC.F | 61
CC(C)(O)C(=O)C(O)F | CC(C)(O)C(=O)C=O.F | 46
CCC1(F)CCC=N1 | CCC1=NC=CC1.F | 55
CC[C@H](C)[C@H](F)CC | CC/C=C(\C)CC.F | 59
CC1(F)N=C(COO)CCO1 | CC1=N/C(=C/OO)CCO1.F | 56
CC(C)C(F)(CN)SC#N | CC(C)=C(CN)SC#N.F | 61
FCC(CF)NF | C=C(CF)NF.F | 65